Isomers, calculated energies in kcal/mol (gas phase, no zero-point energy; best shapes found; ±0.6 kcal/mol)

C[Si@]12C=CCC[C@H]1S2  0
C[SiH]1C=CCC=C1S  16
C[SiH]1C=CCCC1=S  18
C[Si@H]1[C@H]2C=CC[C@]21S  37
C[Si]1=C(S)CCC=C1  39
C=CCCC1=[Si](C)S1  58

C[C@H]1CC(=N)[C@@H](C)C1  0
C/C=C/C(C)C(C)=N  16
C=C(N)C(C)/C=C/C  19
C=C[C@H]1[C@H](C)[C@@]1(C)N  30
C[C@H]1C[C@@]2(N)[C@@H]1[C@@H]2C  35
C[C@H]1C[C@]2(N)[C@H]1[C@@H]2C  39

C/C=C/C(C)N=C=O  0
C/C=C1\C(=O)NC1C  7
CCC(=C=O)C(C)=N  11
C/C=C1\C(O)=NC1C  22
C=CC1=C(O)NC1C  34

BN(S)C(=S)SC(C)OCBr  0
BN(S)C(=S)[C@H](Br)O[C@H](C)S  3
BN1S[C@]1(S)S[C@H](C)OCBr  17

O=C(S)SC1CCC1=O  0
O=CC1(SC(=O)S)CC1  7
O=C1CCC1SC(O)=S  7
O=C(S)SC1CC=C1O  15
OC1(S)OC2=C(CC2)S1  38

C1CC2=NCCN2C1  0
C=CNC1=NCCC1  7
C/C=N/C1=NCCC1  7
C=C/N=C1/CCCN1  9
C1CN=C(N2CC2)C1  26
C=C(/N=C\C)N1CC1  48
C=N/C(=C\C)N1CC1  53

C=NC(C)C(C)=S  0
C=NCCC(C)=S  1
C=NC/C=C(\C)S  7
CC(=S)C1CN1C  13
C=C(S)C1CN1C  19
C/C(S)=C1/CN1C  26
CC(=S)C1[CH-][NH+]1C  61

CC#C/C(C)=N\O  0
CC#C/C(C)=N/O  1
C=C=C/C(C)=[NH+]\[O-]  10
CC#C/C(C)=[NH+]\[O-]  11
C=C=C=C(C)NO  24

CS/C(Cl)=N\C=O  0
CC1(Cl)N=COS1  4
O/C=N\C1(Cl)CS1  6
CO/C=N\C(=S)Cl  12

C[C@H]1C[C@H](O)[C@H](O)[C@@H]1N  0
C[C@H]1C[C@H](O)[C@@H](CN)O1  6
C=CC[C@H](O)[C@H](O)CN  16
C[C@H]1C[C@@H]([C@H](O)CN)O1  21
C[C@@H]1C[C@@H]([C@H](O)CN)O1  21
C=CCC(O)[C-](O)C[NH3+]  85